Loss of acetylene: 7 computed examples (electronic energies, gas phase; products apart; closed-shell steps only; machine-learned potential)

(barrier, reaction energy; eV)
C#CC(N)(C=C)NC>>C#C.C=CC(=N)NC  2.24 ± 0.03  0.26 ± 0.02
C=CO/C(O)=C/C>>C#C.CCC(=O)O  2.34 ± 0.01  0.16 ± 0.01
C#CC(N)(C=C)NC>>C#C.C=C=C(N)NC  2.88 ± 0.02  1.37 ± 0.02
C=CS(=O)(=O)CCO>>C#C.O=S(O)CCO  2.98 ± 0.03  1.76 ± 0.02
C=CC/C(=C\C)CBr>>C#C.C=C(CC)CBr  3.19 ± 0.02  1.71 ± 0.02
C=CC=C=C(C)Cl>>C#C.C#CC(C)Cl  3.34 ± 0.02  1.97 ± 0.02
C=CC(C#N)N(C)N>>C#C.CN(N)C=C=N  3.62 ± 0.02  2.95 ± 0.02